[1,5] hydrogen shift, calculated (electronic energies, gas phase; closed-shell steps only)

reaction energy, barrier in kcal/mol
C/C=C(/C)C#CO → C=CC(C)=C=CO: -6.2 ± 0.3, 43.3 ± 0.3
N#Cc1ccc(/C(CCF)=N\O)cc1 → N#CC1=CC/C(=C(/CCF)N=O)C=C1: 39.9 ± 2.2, 49.7 ± 1.0
O/N=C(/CC(F)F)c1ccncc1 → O=N/C(CC(F)F)=C1/C=CN=CC1: 37.1 ± 2.2, 49.2 ± 0.9
C/C(=N/O)c1ccncc1 → C/C(N=O)=C1\C=CN=CC1: 38.8 ± 2.1, 49.2 ± 0.7
C#C/C(C)=C(/C)Cl → C=C=C(C)C(=C)Cl: 0.2 ± 0.5, 78.1 ± 0.5
NC/C(=N/O)C(F)F → [NH3+]C/C(=N/[O-])C(F)F: 36.6 ± 0.6, 63.0 ± 0.6